Loss of ethanol, calculated (electronic energies, gas phase; products apart; closed-shell steps only)

barrier, reaction energy in kJ/mol
- CCOC(=O)COCO → CCO.O=C1COCO1: 210 ± 2, 56 ± 2
- CCOC1(CC)OP1 → CCC1=PO1.CCO: 231 ± 2, 152 ± 2
- C=C(C=C=CC)OCC → C=C=CC#CC.CCO: 301 ± 2, 139 ± 2
- CCCOCC → C=CC.CCO: 305 ± 1, 69 ± 1
- C=C(OCC)C(C)(C)C(C)F → C#CC(C)(C)C(C)F.CCO: 358 ± 3, 145 ± 3
- CCOC(C)CCO → C=COCC.CCO: 482 ± 1, 101 ± 1